Loss of carbon monoxide, calculated reaction energy (gas phase, no zero-point energy; products apart; closed-shell steps only; ±0.7 kcal/mol)

reaction energy in kcal/mol
C/N=C(/C)C(=O)F>>C/N=C(/C)F.[C-]#[O+]  6
C=C=C(C(=O)Cl)C(C)(N)F>>C=C=C(Cl)C(C)(N)F.[C-]#[O+]  16
C=C(C)C(C)C(=O)Cl>>C/C=C(/C)CCl.[C-]#[O+]  11
CS[C@]1(C(=S)C=O)S[C@H]1N>>CS[C@]1([C]S)S[C@H]1N.[C-]#[O+]  40
CCO/C(C)=C(/C)C(=O)Cl>>CCO/C(C)=C(/C)Cl.[C-]#[O+]  11